Computed reactions, easiest found (electronic energies, gas phase; reactants and products apart; machine-learned potential)

Reactant: C/C(=C\N)CO.CC#CC(N)O
Product: CC(=C=C(N)O)[C@H](N)[C@@H](C)CO
Reaction energy: -84 ± 4 kJ/mol
Barrier: 153 ± 4 kJ/mol

Reactant: C/C(=C\N)CO.CC#CC(N)O
Product: CC#C[C@H](O)N[C@H](N)[C@@H](C)CO
Reaction energy: -59 ± 4 kJ/mol
Barrier: 255 ± 4 kJ/mol

Reactant: CC(C)([OH2+])S(C)(=O)=O
Product: CC(C)(C)S(=O)(=O)[OH2+]
Reaction energy: -16 ± 2 kJ/mol
Barrier: 156 ± 2 kJ/mol

Reactant: OS[C@H]1C=N[C@H]1/C=C/F
Product: OS/C=C/N=C\C=C\F
Reaction energy: -47 ± 3 kJ/mol
Barrier: 119 ± 3 kJ/mol

Reactant: OS[C@H]1C=N[C@H]1/C=C/F
Product: OS\C=C/N=C/C=C/F
Reaction energy: -52 ± 3 kJ/mol
Barrier: 127 ± 3 kJ/mol

Reactant: OS[C@H]1C=N[C@H]1/C=C/F
Product: OS[C@@H]1C=C[C@@H](F)N=C1
Reaction energy: -135 ± 3 kJ/mol
Barrier: 181 ± 9 kJ/mol

Reactant: OS[C@H]1C=N[C@H]1/C=C/F
Product: C#N.OS/C=C\C=C\F
Reaction energy: -21 ± 3 kJ/mol
Barrier: 281 ± 3 kJ/mol

Reactant: OS[C@H]1C=N[C@H]1/C=C/F
Product: C#N.OS/C=C/C=C/F
Reaction energy: -25 ± 3 kJ/mol
Barrier: 296 ± 9 kJ/mol

Reactant: C/C(O)=N\N.C1CC[SiH2]C1
Product: C/C(=N\N)O[SiH]1CCCC1.[H][H]
Reaction energy: -82 ± 3 kJ/mol
Barrier: 179 ± 3 kJ/mol

Reactant: C/C(O)=N\N.C1CC[SiH2]C1
Product: C/C=N\N.O[SiH]1CCCC1
Reaction energy: -129 ± 3 kJ/mol
Barrier: 223 ± 3 kJ/mol

Reactant: C=CC(=N)/N=C\O
Product: C=C/C(N)=N/C=O
Reaction energy: -27 ± 2 kJ/mol
Barrier: 141 ± 2 kJ/mol

Reactant: C=CC(=N)/N=C\O
Product: CC1OC=NC1=N
Reaction energy: -29 ± 2 kJ/mol
Barrier: 256 ± 2 kJ/mol

Reactant: C=CC(=N)/N=C\O
Product: N=C1CCOC=N1
Reaction energy: -12 ± 2 kJ/mol
Barrier: 314 ± 2 kJ/mol

Reactant: OC1=C=C(F)CCC1
Product: O=C1C=C(F)CCC1
Reaction energy: -201 ± 2 kJ/mol
Barrier: 84 ± 2 kJ/mol

Reactant: OC1=C=C(F)CCC1
Product: C=C.C=C(F)C#CO
Reaction energy: +165 ± 2 kJ/mol
Barrier: 258 ± 2 kJ/mol

Reactant: OC1=C=C(F)CCC1
Product: C=CCC(O)=C=CF
Reaction energy: +31 ± 2 kJ/mol
Barrier: 309 ± 2 kJ/mol

Reactant: OC1=C=C(F)CCC1
Product: CCCC(F)=C=C=O
Reaction energy: -46 ± 2 kJ/mol
Barrier: 339 ± 2 kJ/mol

Reactant: OC1=C=C(F)CCC1
Product: F.OC1=C=C=CCC1
Reaction energy: +178 ± 2 kJ/mol
Barrier: 341 ± 3 kJ/mol

Reactant: OC1=C=C(F)CCC1
Product: FC1=C=C=CCC1.O
Reaction energy: +199 ± 2 kJ/mol
Barrier: 342 ± 2 kJ/mol

Reactant: OC1=C=C(F)CCC1
Product: OC1=C[C@]2(F)C[C@@H]2C1
Reaction energy: -83 ± 2 kJ/mol
Barrier: 378 ± 3 kJ/mol

Reactant: OC1=C=C(F)CCC1
Product: CCCC(=O)C#CF
Reaction energy: +45 ± 2 kJ/mol
Barrier: 385 ± 3 kJ/mol